Computed reactions and their energies (gas phase, no zero-point energy; products apart; closed-shell steps only)

Reactant: CC(=N)/C(O)=C1\CCN1O
Product: CC(=N)C(=O)C1=NCC1.O
Reaction energy: -24.4 ± 0.7 kcal/mol

Reactant: CC(=N)/C(O)=C1\CCN1O
Product: CC/C(=N/O)C(=O)C(C)=N
Reaction energy: -20.6 ± 0.7 kcal/mol

Reactant: CC(=N)/C(O)=C1\CCN1O
Product: CC/C(N=O)=C(/O)C(C)=N
Reaction energy: -5.9 ± 2.1 kcal/mol

Reactant: C[C@H]1CC[C@@H]2[C@@H](P)[C@@H]21
Product: C[C@H]1CC[C@H](C=P)C1
Reaction energy: -7.7 ± 0.6 kcal/mol

Reactant: C[C@H]1CC[C@@H]2[C@@H](P)[C@@H]21
Product: C[C@H]1CCC[C@@H]1C=P
Reaction energy: -8.9 ± 0.6 kcal/mol